Lowest calculated barriers found (electronic energies, gas phase; products apart; machine-learned potential)

**C/C=C(\F)N1CC=C=N1**
- C/C=C(\F)N1CC1C#N: Ea = 46 ± 9 kJ/mol, ΔE = -287 ± 9 kJ/mol
- C=C[C]/N=N/C(F)=C/C: Ea = 112 ± 9 kJ/mol, ΔE = -127 ± 9 kJ/mol
- CC1N=C=CCN=C1F: Ea = 146 ± 9 kJ/mol, ΔE = -260 ± 9 kJ/mol

**C=C(N(O)CC)[SiH](C)C**
- C=C=NCC.C[SiH](C)O: Ea = 194 ± 3 kJ/mol, ΔE = -164 ± 3 kJ/mol
- C=C(/N=C/C)[SiH](C)C.O: Ea = 236 ± 3 kJ/mol, ΔE = -107 ± 3 kJ/mol
- C=C(/N=C\C)[SiH](C)C.O: Ea = 249 ± 3 kJ/mol, ΔE = -100 ± 3 kJ/mol
- C=C.C=C(NO)[SiH](C)C: Ea = 314 ± 3 kJ/mol, ΔE = +99 ± 3 kJ/mol
- C=C(N=O)[SiH](C)C.CC: Ea = 442 ± 3 kJ/mol, ΔE = +102 ± 3 kJ/mol

**N[C@@H]1CCO[C@]1(O)F**
- F.NC1CCOC1=O: Ea = 129 ± 2 kJ/mol, ΔE = +8 ± 2 kJ/mol
- NC(CCO)C(=O)F: Ea = 180 ± 2 kJ/mol, ΔE = +16 ± 2 kJ/mol
- NC(CCF)C(=O)O: Ea = 298 ± 3 kJ/mol, ΔE = -16 ± 2 kJ/mol
- NC1=C(F)OCC1.O: Ea = 331 ± 3 kJ/mol, ΔE = +134 ± 2 kJ/mol
- N[C@@]1(F)CCO[C@@H]1O: Ea = 343 ± 2 kJ/mol, ΔE = +22 ± 2 kJ/mol
- NCCCOC(=O)F: Ea = 360 ± 2 kJ/mol, ΔE = 0 ± 2 kJ/mol
- C=CC(N)C(O)(O)F: Ea = 366 ± 2 kJ/mol, ΔE = +28 ± 2 kJ/mol